[3,3] sigmatropic shift: 10 computed examples (electronic energies, gas phase; machine-learned potential)

(barrier, reaction energy; kJ/mol)
C=C1[C@@H]2[C@@H](N=O)[C@@]12C>>CC1=C2CON=CC12  123 ± 4  -49 ± 2
CC(C)(C#CF)OC(=O)Cl>>CC(C)=C=C(F)OC(=O)Cl  117 ± 3  -55 ± 3
C#CC(C)N(C)C(=S)C#N>>CC=C=CS/C(C#N)=N/C  141 ± 3  19 ± 3
N=NC1C/C1=C(/[SiH3])P>>C=C1C=NNC1([SiH3])P  137 ± 9  -154 ± 2
C#COC(=O)C=C>>O=C=CCC=C=O  127 ± 1  -89 ± 1
N=C=NC1C=CC1=O>>N#CNC1C=CC1=O  159 ± 2  -9 ± 2
O=C=C(N=O)C1OC1=O>>O=NC1=CC(=O)OC1=O  44 ± 3  -169 ± 9
C=C(CN(S)C(=C)N)SC>>C=C(CC/C(N)=N\S)SC  170 ± 3  -73 ± 3
C=C=C(Cl)CC(O)C(=C)C>>C=C(Cl)C(=C)C/C(C)=C/O  163 ± 3  -71 ± 3
C=C=NC(C)(CBr)N=C>>C/C(CBr)=N/CCC#N  92 ± 3  -126 ± 3